Easiest reactions found, calculated (gas phase, no zero-point energy; closed-shell steps only)

From Br/C=C1/COCN1

| product | barrier (kcal/mol) | reaction energy (kcal/mol) |
|---|---|---|
| C=N/C(=C\Br)CO | 70 ± 1 | +10 ± 1 |
| C=C(CBr)NC=O | 76 ± 1 | -20 ± 1 |

From N#CC1OCNCC1=C=O

| product | barrier (kcal/mol) | reaction energy (kcal/mol) |
|---|---|---|
| C=NCC(=C=O)C(O)C#N | 54 ± 1 | +9 ± 1 |
| N#C/C=C(\C=O)CNC=O | 58 ± 1 | -25 ± 1 |
| O=C1N=CC2=C1CNCO2 | 78 ± 1 | -14 ± 1 |
| C=C1C(=O)NCOC1C#N | 81 ± 2 | -20 ± 1 |
| N=C=C1OCNCC1=C=O | 97 ± 1 | +26 ± 1 |
| N#CC1OCN2CC1=C2O | 109 ± 1 | +66 ± 1 |
| N=C=CC(=C=O)CNC=O | 121 ± 1 | +3 ± 1 |

From COC1=C(C)[C@H]2C[C@H]2C1

| product | barrier (kcal/mol) | reaction energy (kcal/mol) |
|---|---|---|
| C=C/C=C(/C)C(=C)OC | 54 ± 2 | +5 ± 1 |
| COC1=CCCC=C1C | 59 ± 1 | -14 ± 1 |
| COC1C=CCC=C1C | 61 ± 1 | -8 ± 1 |
| COC1CC=CC=C1C | 66 ± 1 | -10 ± 1 |